Isomers, calculated energies in kcal/mol (gas phase, no zero-point energy; best shapes found; ±0.6 kcal/mol)

CC#C/C(C)=C\CS  0.0
C=C(S)C(C)=C=CC  1.5
CC=C=C(C)C1CS1  1.9
CC#CC(C)CC=S  4.0
CC=C=C(C)CC=S  4.8